Calculated reaction energies (gas phase, electronic energies; reactants and products apart; closed-shell steps only; machine-learned potential)

From CCCOCN=C=O

| product | reaction energy (kJ/mol) | kind |
|---|---|---|
| C=NC=O.CCC=O | 110 ± 2 |  |
| C=CC.O=C=NCO | 68 ± 2 | loss of propene |
| C=O.CCCN=C=O | 53 ± 2 | loss of formaldehyde |
| CCC1OCNC1=O | -47 ± 2 |  |
| C=O.CCCOC#N | 157 ± 2 | loss of formaldehyde |
| CCC.O=C=NC=O | -7 ± 2 |  |
| O=C1CCCOCN1 | -51 ± 2 |  |
| CC1COCNC1=O | -49 ± 2 |  |

From CC(=O)NCC(N)C=O

| product | reaction energy (kJ/mol) | kind |
|---|---|---|
| CC1(O)NCC(N)=CO1 | 69 ± 3 |  |
| CC1=NC[C@H](N)[C@H](O)O1 | 20 ± 3 |  |
| CC(=O)NC/C(N)=C\O | 15 ± 3 |  |
| C.NC(C=O)CN=C=O | 76 ± 3 | loss of methane |

From CC(C=O)P(C)C

| product | reaction energy (kJ/mol) | kind |
|---|---|---|
| C/C=C/O.C=PC | 164 ± 2 |  |
| C/C=C/OP(C)C | 4 ± 2 | [1,3] shift of a group |
| C=CC=O.CPC | 118 ± 2 |  |
| C/C(=C/O)P(C)C | 18 ± 2 | [1,3] hydrogen shift |

From C#[N+][O-].O=C(Cc1ccc(Cl)cc1)OO

| product | reaction energy (kJ/mol) | kind |
|---|---|---|
| O=C(C[C@]12C=CC(Cl)=C[C@H]1ON=C2)OO | -47 ± 4 | [3+2] cycloaddition |
| O=C(CC1=C[C@H]2C=NO[C@@]2(Cl)C=C1)OO | -60 ± 4 | [3+2] cycloaddition |
| C#N.O=C(Cc1ccc(OCl)cc1)OO | -28 ± 4 |  |

From N=C(O)OC1=C(N)CPO1

| product | reaction energy (kJ/mol) | kind |
|---|---|---|
| NC(=O)OC1=C(N)CPO1 | -77 ± 3 | [1,3] hydrogen shift |
| N#CO.NC1CPOC1=O | 12 ± 3 |  |
| N=C1CPO[C@]12O[C@@]2(N)O | 34 ± 3 |  |
| N#COC1=C(N)CPO1.O | 117 ± 3 | loss of water |

From C[C@H]1C[C@H]1SC#CSCN

| product | reaction energy (kJ/mol) | kind |
|---|---|---|
| C=N.C[C@H]1C[C@H]1SC=C=S | 59 ± 3 |  |
| CC1C=C1.NCSC=C=S | 177 ± 3 |  |

From CC(C)(C)C(C=O)CCC(=O)O

| product | reaction energy (kJ/mol) | kind |
|---|---|---|
| CC(C)(C)[C@H]1CC=C(O)O[C@H]1O | 74 ± 2 |  |
| CC(C)(C)C1=COC(O)(O)CC1 | 42 ± 2 |  |
| CCC(C=O)C(C)(C)C.O=C=O | -15 ± 2 | loss of carbon dioxide |
| CC(C)(C)C(C=O)CC=C=O.O | 162 ± 2 | loss of water |
| CC(C)(C)C(C=O)CCO.[C-]#[O+] | 120 ± 2 | loss of carbon monoxide |

From C=C=C1C2=CON12

| product | reaction energy (kJ/mol) | kind |
|---|---|---|
| C=C=C1N=C1C=O | -333 ± 2 | ring opening |
| C=C=NC#CC=O | -411 ± 2 |  |

From C[C@H](O)C1=C[C@H]1CN

| product | reaction energy (kJ/mol) | kind |
|---|---|---|
| C[C@H](O)[C@]12C[C@H]1CN2 | -40 ± 2 |  |
| CC(O)=C1C=C1.CN | 151 ± 2 | loss of methylamine |
| C.NCC1C=C1C=O | 67 ± 2 | loss of methane |

From C[O+]1[BH2-]C2(F)OCCN12

| product | reaction energy (kJ/mol) | kind |
|---|---|---|
| BOC.FC1=NCCO1 | -220 ± 3 | retro-[2+2] cycloaddition |

From C=CC(F)(OC)SC(C)C

| product | reaction energy (kJ/mol) | kind |
|---|---|---|
| C/C=C(\F)OC.CC(C)=S | 68 ± 3 |  |
| C=C=C(OC)SC(C)C.F | 124 ± 3 | loss of hydrogen fluoride |
| C/C=C(/F)SC(C)C.C=O | 56 ± 3 | loss of formaldehyde |
| C/C=C(\F)SC(C)C.C=O | 54 ± 3 | loss of formaldehyde |
| C=CC(=O)SC(C)C.CF | -8 ± 3 | loss of fluoromethane |
| CO[C@]1(F)SC(C)(C)[C@H]1C | -59 ± 3 |  |

From C=C(C=O)C(=O)C(C)C

| product | reaction energy (kJ/mol) | kind |
|---|---|---|
| CC(C)C1=C(C=O)CO1 | 84 ± 2 | ring closure (ring of 4) |
| C=CC.CC(=C=O)C=O | 97 ± 2 | loss of propene |
| C=C(C=O)C(O)=C(C)C | 43 ± 2 | [1,3] hydrogen shift |
| CC1CC/C(=C\O)C1=O | -57 ± 2 |  |